Calculated reaction path (gas phase, electronic energies; ±0.6 kcal/mol)

FC/N=C1\CCCO1 → C=NC1(F)CCCO1 ([1,3] shift of a group)

Start (Å)
F 1.36 -2.03 1.23
C 2.19 -1.52 0.23
N 1.59 -0.62 -0.67
C 0.48 -0.06 -0.47
C -0.53 -0.14 0.66
C -1.37 1.11 0.44
C -1.29 1.27 -1.06
O 0.03 0.80 -1.41
H 3.02 -1.03 0.74
H 2.56 -2.39 -0.33
H -0.05 -0.20 1.63
H -1.12 -1.05 0.54
H -2.39 1.02 0.80
H -0.91 1.97 0.93
H -1.37 2.29 -1.42
H -2.02 0.64 -1.58

Saddle point (Å), 48.5 kcal/mol above the start
F 1.59 -0.75 2.04
C 2.35 -1.41 -0.11
N 1.30 -1.08 -0.76
C 0.32 -0.27 -0.54
C -0.63 -0.35 0.59
C -1.40 0.96 0.43
C -1.22 1.29 -1.04
O 0.05 0.68 -1.41
H 2.75 -0.74 0.65
H 2.80 -2.36 -0.33
H 0.01 -0.48 1.49
H -1.26 -1.24 0.46
H -2.45 0.88 0.70
H -0.94 1.73 1.05
H -1.13 2.35 -1.27
H -1.98 0.84 -1.67

Product (Å), 2.2 kcal/mol from the start
F 1.42 0.64 0.65
C 2.41 -1.53 -0.31
N 1.18 -1.36 -0.56
C 0.54 -0.17 -0.08
C -0.67 -0.43 0.79
C -1.45 0.87 0.60
C -1.15 1.20 -0.86
O 0.10 0.56 -1.17
H 3.01 -0.82 0.25
H 2.87 -2.44 -0.68
H -0.38 -0.64 1.82
H -1.21 -1.28 0.38
H -2.51 0.76 0.78
H -1.06 1.64 1.26
H -1.04 2.27 -1.04
H -1.90 0.80 -1.53

Bond lengths, start to saddle to product (Å; atoms in order): F1–C2 1.40, 2.37, 2.57; F1–C4 2.74, 2.91, 1.40


CPC(O)O/C(O)=C(/C)O → CC(O)C(=O)O.CPC=O

Start (Å)
C 2.33 0.98 -2.83
P 1.51 1.86 -1.44
C 0.43 0.48 -0.82
O 1.16 -0.70 -0.62
O -0.13 0.94 0.41
C -1.21 0.19 0.81
O -2.37 0.41 0.13
C -1.08 -0.72 1.79
C -2.20 -1.50 2.38
O 0.14 -0.99 2.35
H 2.70 -0.00 -2.53
H 1.61 0.86 -3.64
H 3.15 1.59 -3.19
H 2.51 1.66 -0.46
H -0.38 0.31 -1.53
H 0.54 -1.42 -0.49
H -2.56 1.35 0.17
H -3.13 -1.25 1.90
H -2.01 -2.57 2.26
H -2.27 -1.29 3.45
H 0.80 -0.47 1.89

Saddle point (Å), 26.7 kcal/mol above the start
C 2.58 0.74 -2.42
P 1.60 1.65 -1.14
C 0.10 0.58 -1.21
O 0.14 -0.68 -0.93
O -0.77 1.38 0.30
C -1.45 0.43 0.80
O -2.74 0.25 0.42
C -0.82 -0.61 1.49
C -1.53 -1.76 2.11
O 0.40 -0.34 2.09
H 2.57 -0.33 -2.25
H 2.16 0.96 -3.40
H 3.60 1.11 -2.40
H 2.14 0.99 -0.01
H -0.67 0.90 -1.91
H -0.41 -0.87 0.10
H -2.92 0.95 -0.22
H -2.43 -2.00 1.55
H -0.88 -2.63 2.12
H -1.80 -1.53 3.14
H 0.70 0.52 1.75

Product (Å), -19.1 kcal/mol from the start
C 2.73 0.98 -2.70
P 1.35 1.36 -1.53
C 0.08 0.25 -2.28
O -0.70 -0.44 -1.67
O -1.01 1.42 0.91
C -1.48 0.31 1.00
O -2.73 0.01 0.64
C -0.73 -0.87 1.55
C -1.41 -1.41 2.80
O 0.60 -0.48 1.84
H 2.95 -0.08 -2.79
H 2.47 1.37 -3.69
H 3.62 1.50 -2.37
H 1.69 0.49 -0.47
H 0.03 0.31 -3.38
H -0.71 -1.63 0.77
H -3.12 0.81 0.27
H -2.41 -1.76 2.58
H -0.82 -2.24 3.19
H -1.46 -0.64 3.57
H 0.61 0.49 1.74

Changing bonds at start, saddle and product (Å; atoms numbered as listed): C3–O5 1.43, 1.91, 3.56; O4–H16 0.96, 1.18, 2.72; C8–H16 2.88, 1.48, 1.09